[R]C1=CC(=O)OC1=O with hydrazine: computed barriers against R (gas phase, electronic energies; relative to separate molecules; lowest routes found; ±0.8 kcal/mol)

R = dimethylphosphino: CP(C)C1=CC(=O)OC1=O.NN → CP(C)/C(=C/C(=O)O)C(=O)NN

| R | barrier (kcal/mol) | reaction energy (kcal/mol) |
|---|---|---|
| chloro | 19.9 | -18.6 |
| oxiranyl | 25.4 | -19.4 |
| difluoromethyl | 14.6 | -20.2 |
| dimethylphosphino | 17.7 | -11.6 |
| methyl | 26.1 | -16.7 |